Computed reactions, easiest found (gas phase, electronic energies; products apart; closed-shell steps only)

reaction, reaction energy, barrier (kcal/mol)
CC1(F)CSC(=O)C1=O>>C=C1CSC(=O)C1=O.F  11.3 ± 0.6  60.8 ± 0.6
CC1(F)CSC(=O)C1=O>>CC1=CSC(=O)C1=O.F  6.0 ± 0.6  62.0 ± 0.6
CC1(F)CSC(=O)C1=O>>CC(F)(C=S)C(=O)C=O  28.7 ± 0.6  64.5 ± 0.7
CC1(F)CSC(=O)C1=O>>C/C(F)=C/SC(=O)C=O  20.6 ± 0.6  75.9 ± 0.6
CC1(F)CSC(=O)C1=O>>C=C(F)CSC(O)=C=O  43.7 ± 0.6  79.0 ± 0.6
CC1(F)CSC(=O)C1=O>>C[C@@]1(F)[C@@H]2SC(=O)[C@@]21O  31.2 ± 0.6  87.5 ± 2.1
CC1(F)CSC(=O)C1=O>>CC(F)(C=S)C(O)=C=O  42.9 ± 0.6  92.3 ± 2.1
C=C(OC)C1CC=C1F>>C=C/C(F)=C/C(=C)OC  -7.9 ± 0.6  32.1 ± 0.6
C=C(OC)C1CC=C1F>>CO[C@@H]1C[C@@]2(F)C=C[C@@H]12  9.8 ± 0.6  80.7 ± 0.6